Computed reactions, easiest found (gas phase, electronic energies; reactants and products apart; ±0.6 kcal/mol)

From C=C/C=C/OC.FC(F)(F)C1CS1

| product | reaction energy (kcal/mol) | barrier (kcal/mol) | kind |
|---|---|---|---|
| C/C=C\[C@H](OC)[C@]1(C(F)(F)F)CS1 | -17.0 | 48.9 | addition |


From C=COC.[SiH3]C1CS1

| product | reaction energy (kcal/mol) | barrier (kcal/mol) | kind |
|---|---|---|---|
| COCC[SiH2]C1CS1 | -28.4 | 50.6 | addition |
| C=C.CO[SiH2]C1CS1 | -33.7 | 51.3 |  |
| CO[C@H](C)[SiH2][C@H]1CS1 | -24.7 | 57.9 | addition |


From C=[N+](C)[O-].FC(F)(F)OC1CS1

| product | reaction energy (kcal/mol) | barrier (kcal/mol) | kind |
|---|---|---|---|
| CN1CSCC(OC(F)(F)F)O1 | -35.4 | 35.4 |  |